Loss of hydrogen fluoride, calculated (gas phase, no zero-point energy; relative to separate molecules; products apart, ions in contact; closed-shell steps only)

(barrier, reaction energy; kcal/mol)
- C[C@@H]1C(S)=N[C@H]1F → CC1=C(S)N=C1.F: 73.0 ± 0.5, 52.1 ± 0.5
- CNC(C)(F)CCS → C/N=C(/C)CCS.F: 40.3 ± 0.6, 15.6 ± 0.6
- C[C@@H]1NC(=O)[C@@H]1CF → C=C1C(=O)NC1C.F: 63.8 ± 0.6, 13.8 ± 0.6
- FC1(F)CCBO1 → F.FC1=CCBO1: 67.7 ± 0.5, 29.0 ± 0.5
- CSC1(F)CPCC1=C=O → CSC1=CPCC1=C=O.F: 49.2 ± 0.7, 10.0 ± 0.7
- CN(C)[C@@H]1NC(=O)[C@@H]1CF → C=C1C(=O)NC1N(C)C.F: 65.1 ± 0.7, 12.6 ± 0.7
- C[C@@H]1S[C@]1(F)Cl → CC1=C(Cl)S1.F: 73.2 ± 0.4, 40.3 ± 0.4
- C/C(=C/N(C)F)CN → C/N=C/C(C)=C\N.F: 28.9 ± 0.6, -46.1 ± 0.6
- CON(C)[C@@](N)(F)[C@H](C)CO → CON(C)C(=N)C(C)CO.F: 34.0 ± 0.8, 12.4 ± 0.8
- CNC(C)(F)CCS → C/N=C(\C)CCS.F: 39.1 ± 0.6, 14.2 ± 0.6
- C=CSC(C)C(C)(C)F → C=CSC(C)=C(C)C.F: 58.3 ± 0.6, 15.3 ± 0.7
- CN1CNC1(C)F → CC1=NCN1C.F: 27.8 ± 0.5, 12.1 ± 0.5
- O[C@@]1(F)[C@H](F)C[C@H]1Cl → F.O=C1[C@H](F)C[C@H]1Cl: 49.3 ± 0.6, 15.2 ± 0.6
- CC(C)(C)[N+]#CCC(F)(F)F → CC(C)(C)[N+]#CC=C(F)F.F: 66.6 ± 0.8, 17.4 ± 0.8
- CC(C)/C=C(/F)NCl → CC(C)C#CNCl.F: 69.0 ± 0.6, 32.0 ± 0.6
- NC[C@@H]1NC(=O)[C@H]1C(F)F → F.NCC1NC(=O)/C1=C/F: 69.6 ± 0.7, 24.1 ± 0.7
- CSC1N=NO1.N#CC(O)(F)CC#[N+][O-] → CSC1N=NO1.F.N#CC(=O)CC#[N+][O-]: 46.2 ± 1.1, 10.6 ± 1.1
- NC(F)(Cl)CN/N=C\S → F.N=C(Cl)CN/N=C\S: 42.1 ± 0.7, 12.7 ± 0.6
- CC1(C)CSC1(O)F → CC1(C)CSC1=O.F: 33.8 ± 0.6, -3.6 ± 0.6
- C[C@@H]1C(=O)[C@@](N)(F)[C@H]1C → C[C@@H]1C(=N)C(=O)[C@H]1C.F: 47.8 ± 0.6, 14.2 ± 0.6
- O=C1NCC1CF → C=C1CNC1=O.F: 64.8 ± 0.5, 14.6 ± 0.5
- FC(=S)C(F)CN1CC1 → F.FC(=C=S)CN1CC1: 68.0 ± 0.6, 27.8 ± 0.6
- O[C@@]1(F)[C@H](F)C[C@H]1Cl → F.O[C@@]1(F)C=C[C@H]1Cl: 70.2 ± 0.6, 17.6 ± 0.6
- CC/C=C(\C)C(C)(F)Cl → C=C(Cl)/C(C)=C/CC.F: 60.0 ± 0.6, 14.4 ± 0.6
- O=C1CC(CF)N1 → C=C1CC(=O)N1.F: 70.3 ± 0.5, 10.3 ± 0.5